Substituent effects on [R]CC(=O)Cl with pyrrole, computed (gas phase, no zero-point energy; reactants and products apart; lowest routes found; from a machine-learned potential, ±3 kJ/mol)

R = methylthio: CSCC(=O)Cl.c1cc[nH]c1 → CSCC(=O)n1cccc1.Cl

| R | barrier (kJ/mol) | reaction energy (kJ/mol) |
|---|---|---|
| methylthio | 120 | -22 |
| H | 123 | -27 |
| acetyl | 131 | -30 |
| cyano | 127 | -33 |
| fluoromethyl | 123 | -27 |
| difluoromethyl | 116 | -31 |
| hydroxy | 107 | -32 |